Calculated barriers (electronic energies, gas phase; relative to separate molecules; from a machine-learned potential, ±0.8 kcal/mol)

reactant: C=C1CC1(C)N.CC1N=CCN1
product: CC1=N[C@H](C[C@@H]2C[C@]2(C)N)CN1
barrier: 30.4 kcal/mol